Calculated start, saddle point and product (electronic energies, gas phase; ±3 kJ/mol)

C=C1SSN[C@@H](F)[C@H]1C → C=C1SSN=CC1C.F (loss of hydrogen fluoride)

Reactant (Å):
C 0.53 2.19 -0.20
C 0.21 1.08 0.47
S -0.65 1.25 2.01
S -0.38 -0.65 2.70
N -1.09 -1.57 1.48
C -0.79 -1.21 0.12
F -1.89 -0.53 -0.42
C 0.45 -0.33 -0.03
C 0.94 -0.37 -1.47
H 0.35 3.17 0.24
H 0.95 2.16 -1.19
H -2.08 -1.70 1.60
H -0.69 -2.11 -0.48
H 1.21 -0.78 0.61
H 1.13 -1.40 -1.77
H 1.86 0.19 -1.59
H 0.19 0.05 -2.15

Transition state (Å), 195 kJ/mol above it:
C 0.54 2.18 -0.25
C 0.26 1.09 0.46
S -0.59 1.25 2.00
S -0.35 -0.64 2.72
N -1.02 -1.52 1.42
C -0.59 -1.24 0.21
F -2.71 -0.80 0.02
C 0.57 -0.33 -0.01
C 1.06 -0.41 -1.45
H 0.33 3.17 0.15
H 0.95 2.12 -1.24
H -2.07 -1.62 1.28
H -1.04 -1.79 -0.61
H 1.34 -0.70 0.67
H 1.27 -1.45 -1.71
H 1.98 0.16 -1.58
H 0.31 -0.03 -2.13

Product (Å), at 7 kJ/mol:
C 0.84 2.35 -0.30
C 0.44 1.28 0.39
S -0.41 1.48 1.92
S -0.52 -0.44 2.59
N -1.23 -1.21 1.23
C -0.67 -0.95 0.11
F -3.31 -2.88 1.09
C 0.59 -0.16 -0.07
C 1.14 -0.30 -1.48
H 0.71 3.35 0.10
H 1.27 2.26 -1.28
H -2.61 -2.28 1.23
H -1.13 -1.42 -0.77
H 1.29 -0.62 0.65
H 1.23 -1.35 -1.74
H 2.13 0.15 -1.55
H 0.49 0.18 -2.20

Changing bonds at start, saddle and product (Å; atoms numbered as listed): N5-H12 1.01, 1.06, 1.74; C6-F7 1.40, 2.17, 3.41; F7-H12 2.34, 1.64, 0.94